Computed reactions and their energies (electronic energies, gas phase; relative to separate molecules; products apart, ions in contact; from a machine-learned potential, ±2 kJ/mol)

**CN(C)CN=C=O.[SiH4]**

| product | reaction energy (kJ/mol) |
|---|---|
| CN(C)CN([SiH3])C=O | -134 |
| CN(C)C/N=C(/O)[SiH3] | -36 |

**CP(C)/C=C\N=[N+]=[N-]**

| product | reaction energy (kJ/mol) |
|---|---|
| CP1(C)=NN=NC=C1 | -11 |
| CP(C)C1C=N1.N#N | -104 |

**Cl.O=C=NC[N+](=O)[O-]**

| product | reaction energy (kJ/mol) |
|---|---|
| O=C(Cl)NC[N+](=O)[O-] | -65 |
| O=C=NC[N+](=O)O.[Cl-] | 114 |
| O=C=NC[N+]([O-])(O)Cl | 115 |

**C=CO.O=C=NCCCO**

| product | reaction energy (kJ/mol) |
|---|---|
| O=CC/C(O)=N/CCCO | -63 |
| C=C(O)/C(O)=N\CCCO | -24 |
| O=CCN(C=O)CCCO | -81 |